Isomers by computed energy, kJ/mol (gas phase, no zero-point energy; best shapes found)

C/C=N/C(CCCl)=N\O  0
C=C/C(=N\C(C)Cl)NO  29 ± 3
C/C=N/C(=C\CCl)NO  50 ± 3
C[C@H]1N=C(NO)[C@H]1CCl  58 ± 3
CC[N-]/C(=C\CCl)[NH+]=O  218 ± 9